Calculated start, saddle point and product (gas phase, electronic energies; ±0.8 kcal/mol)

C=N/C(NO)=C(\CC)C1CN1 → C/C=C(/C(=N\C)NO)C1CN1 ([1,5] hydrogen shift)

Reactant (Å):
C -0.218 -1.850 -2.442
N -1.046 -1.539 -1.531
C -0.870 -0.317 -0.846
N -2.018 0.509 -1.009
O -1.661 1.745 -1.640
C 0.167 0.012 -0.052
C 1.421 -0.821 0.058
C 1.815 -1.201 1.485
C 0.170 1.292 0.714
C -1.016 1.803 1.437
N 0.127 1.270 2.194
H 0.631 -1.222 -2.710
H -0.366 -2.778 -2.985
H -2.634 0.062 -1.675
H -1.766 2.381 -0.929
H 2.248 -0.262 -0.391
H 1.314 -1.733 -0.525
H 2.693 -1.845 1.467
H 1.012 -1.749 1.979
H 2.054 -0.325 2.084
H 0.880 2.027 0.352
H -1.918 1.212 1.392
H -1.155 2.871 1.540
H -0.110 0.328 2.489

Transition state (Å), 30 kcal/mol above it:
C 0.022 -2.188 -1.604
N -0.982 -1.284 -1.595
C -0.804 -0.061 -1.125
N -1.916 0.794 -1.296
O -1.504 2.135 -1.530
C 0.211 0.251 -0.202
C 1.369 -0.583 -0.177
C 2.259 -0.609 1.042
C -0.043 1.162 0.950
C -1.374 1.335 1.574
N -0.327 0.591 2.290
H 0.882 -2.002 -2.239
H -0.304 -3.225 -1.606
H -2.423 0.506 -2.122
H -1.822 2.597 -0.751
H 1.935 -0.618 -1.103
H 0.791 -1.778 -0.474
H 3.078 -1.311 0.898
H 1.718 -0.888 1.942
H 2.692 0.377 1.221
H 0.639 2.002 1.019
H -2.200 0.778 1.158
H -1.624 2.288 2.020
H -0.519 -0.399 2.173

Product (Å), at -11 kcal/mol:
C -0.307 -2.350 -1.365
N -0.972 -1.119 -1.733
C -0.757 -0.033 -1.105
N -1.641 1.025 -1.392
O -0.973 2.281 -1.445
C 0.240 0.253 -0.041
C 1.534 -0.011 -0.262
C 2.641 0.229 0.710
C -0.230 0.862 1.237
C -1.593 0.594 1.735
N -0.438 -0.017 2.410
H 0.385 -2.637 -2.157
H -1.057 -3.136 -1.295
H -2.056 0.863 -2.302
H -1.443 2.803 -0.790
H 1.809 -0.423 -1.228
H 0.246 -2.297 -0.425
H 3.231 -0.680 0.838
H 2.269 0.534 1.685
H 3.320 0.997 0.336
H 0.233 1.803 1.504
H -2.227 -0.036 1.127
H -2.106 1.345 2.319
H -0.353 -0.980 2.102

Bond lengths, start to saddle to product (Å; atoms in order): C7-H17 1.09, 1.36, 2.63; C1-H17 2.46, 1.43, 1.09